Calculated reaction energies (gas phase, no zero-point energy; reactants and products apart; closed-shell steps only; ±0.6 kcal/mol)

{
  "reactant": "CC1=C(C)C(C)(C)N(N)C1",
  "reactions_kcal_mol": [
    {
      "product": "CC(C)=C(C)C1(C)CN1N",
      "reaction_energy": 28,
      "type": "[1,3] shift of a group"
    },
    {
      "product": "C.Cc1cn(N)c(C)c1C",
      "reaction_energy": -1,
      "type": "loss of methane"
    }
  ]
}


{
  "reactant": "NCCF.NN",
  "reactions_kcal_mol": [
    {
      "product": "F.NCCNN",
      "reaction_energy": -7
    },
    {
      "product": "N=CCF.NN.[H][H]",
      "reaction_energy": 32,
      "type": "loss of hydrogen"
    }
  ]
}


{
  "reactant": "COCF.NN",
  "reactions_kcal_mol": [
    {
      "product": "COCNN.F",
      "reaction_energy": -6
    },
    {
      "product": "CO.NNCF",
      "reaction_energy": 2
    }
  ]
}


{
  "reactant": "CBC.CC(=O)CF",
  "reactions_kcal_mol": [
    {
      "product": "CB(C)OC(C)CF",
      "reaction_energy": -54,
      "type": "addition"
    },
    {
      "product": "CB(C)CC(=O)CF.[H][H]",
      "reaction_energy": 0
    },
    {
      "product": "CBCC(C)(O)CF",
      "reaction_energy": -13,
      "type": "addition"
    }
  ]
}


{
  "reactant": "Br.CC(=O)OC(=O)C[N+](=O)[O-]",
  "reactions_kcal_mol": [
    {
      "product": "CC(=O)OC(O)(Br)C[N+](=O)[O-]",
      "reaction_energy": -7,
      "type": "addition"
    },
    {
      "product": "CC(=O)OC(=O)CBr.O=NO",
      "reaction_energy": -5
    }
  ]
}


{
  "reactant": "C/N=C/C(O)C(C)(C)N",
  "reactions_kcal_mol": [
    {
      "product": "CN[C@@H]1O[C@H]1C(C)(C)N",
      "reaction_energy": 16
    },
    {
      "product": "C=C(C)N.CN/C=C\\O",
      "reaction_energy": 28
    },
    {
      "product": "CN/C=C(/O)C(C)(C)N",
      "reaction_energy": 9,
      "type": "[1,3] hydrogen shift"
    },
    {
      "product": "CN=C=CC(C)(C)N.O",
      "reaction_energy": 23,
      "type": "loss of water"
    },
    {
      "product": "C.C/N=C/C(O)C(C)=N",
      "reaction_energy": 15,
      "type": "loss of methane"
    },
    {
      "product": "CC(C)(N)C=O.[C-]#[N+]C.[H][H]",
      "reaction_energy": 51
    },
    {
      "product": "C=N/C=C/C(C)(C)N.O",
      "reaction_energy": 17,
      "type": "loss of water"
    },
    {
      "product": "C=NC.CC(C)(N)C=O",
      "reaction_energy": 21
    }
  ]
}